Loss of ethane, calculated barrier (gas phase, no zero-point energy; closed-shell steps only; ±2 kJ/mol)

(barrier; kJ/mol)
CCC/C(CC)=N\O | C=C(CC)N=O.CC | 331
C=C(O)N(C)CC(N)CC | C=C(O)N(C)CC=N.CC | 465
CCC(C)(S)B(C)CO | CB(CO)C(C)=S.CC | 329
CCC(NC(C)C)OC | CC.CO/C=N\C(C)C | 442
CC/C=N\O | C#[N+][O-].CC | 342
CCC(O)SO | CC.O=CSO | 373